Easiest computed reactions found for C#CCC(C)=N, by partner (electronic energies, gas phase; relative to separate molecules; ±0.7 kcal/mol)

- ozone → CC(=N)CC1=COOO1 (barrier 7.5 kcal/mol, reaction energy -63.4 kcal/mol)
- pyrrole → C#CC[C@@](C)(N)[C@H]1C=CN=C1 (barrier 28.4 kcal/mol, reaction energy -1.4 kcal/mol)
- nitrone → CC(=N)CC1=CCN(C)O1 (barrier 12.1 kcal/mol, reaction energy -47.7 kcal/mol)
- water → C#CCC(C)(N)O (barrier 41.6 kcal/mol, reaction energy -13.9 kcal/mol)
- methanethiol → C=C(CC(C)=N)SC (barrier 49.1 kcal/mol, reaction energy -38.8 kcal/mol)
- methyl vinyl ether → C#CCC(=C)NC(C)OC (barrier 38.8 kcal/mol, reaction energy -17.2 kcal/mol)